Calculated start, saddle point and product (electronic energies, gas phase; from a machine-learned potential, ±0.8 kcal/mol)

NC(=O)/N=[S+]/C/C(N)=C(/O)[S-] → NC(=O)N1SCC(N)=C(O)S1 (ring closure (ring of 6))

Reactant (Å):
N 2.1 -2.4 -1.6
C 1.0 -1.6 -1.6
O 0.6 -1.0 -2.5
N 0.4 -1.7 -0.3
S -1.1 -0.9 -0.4
H 2.7 -2.3 -2.4
H 2.5 -2.7 -0.7
C -1.2 -0.4 1.4
C -1.0 1.0 1.0
N -2.1 1.8 0.8
C 0.3 1.5 0.7
O 0.3 2.7 0.1
S 1.7 0.6 1.0
H -2.2 -0.6 1.8
H -0.4 -0.8 2.0
H -3.0 1.4 0.8
H -1.9 2.6 0.2
H 1.2 2.9 -0.1

Transition state (Å), 3.8 kcal/mol above it:
N 2.4 -1.9 -1.6
C 1.1 -1.5 -1.6
O 0.4 -1.3 -2.6
N 0.5 -1.4 -0.3
S -1.1 -1.1 -0.4
H 2.8 -2.1 -2.5
H 2.7 -2.3 -0.7
C -1.3 -0.5 1.3
C -1.0 1.0 1.1
N -2.1 1.8 0.9
C 0.3 1.3 0.7
O 0.4 2.6 0.1
S 1.5 0.2 0.8
H -2.4 -0.6 1.6
H -0.6 -1.0 2.0
H -3.0 1.5 0.9
H -1.9 2.7 0.4
H 1.3 2.7 -0.1

Product (Å), at -8.9 kcal/mol:
N 1.9 -0.4 -1.7
C 0.8 -1.1 -1.5
O -0.0 -1.3 -2.4
N 0.6 -1.6 -0.2
S -1.1 -2.0 0.1
H 2.2 -0.3 -2.7
H 2.7 -0.6 -1.1
C -1.5 -0.7 1.3
C -0.9 0.6 1.0
N -1.7 1.7 0.6
C 0.4 0.7 1.0
O 1.1 1.9 0.6
S 1.4 -0.8 1.1
H -2.6 -0.6 1.3
H -1.2 -1.0 2.3
H -2.6 1.4 0.2
H -1.3 2.4 0.2
H 1.6 1.7 -0.2

Bond lengths, start to saddle to product (Å; atoms in order): N4-S13 2.97, 2.18, 1.73


COC(=O)[C@@H]1C[C@H]1P(C)C → COC(=O)[C@@H]1C[C@@H](C)P1C

Reactant (Å):
C 0.3 1.2 -0.5
C 0.4 -0.3 -0.6
C 0.0 0.4 0.7
C 1.7 -0.9 -0.7
O 2.7 -0.5 -0.1
O 1.7 -2.0 -1.5
C 3.0 -2.6 -1.7
P -1.6 0.2 1.5
C -2.8 0.4 0.1
C -1.8 1.8 2.3
H 1.2 1.7 -0.5
H -0.5 1.7 -1.0
H -0.4 -0.8 -1.2
H 0.8 0.3 1.4
H 2.8 -3.4 -2.4
H 3.3 -3.0 -0.7
H 3.7 -1.9 -2.0
H -2.7 -0.4 -0.7
H -3.8 0.4 0.4
H -2.6 1.4 -0.5
H -2.8 1.9 2.7
H -1.1 1.9 3.1
H -1.6 2.6 1.6

Transition state (Å), 91.9 kcal/mol above it:
C -0.1 1.2 -0.5
C 0.2 -0.0 -1.3
C -0.1 0.8 0.9
C 1.3 -0.8 -1.0
O 2.1 -0.5 -0.0
O 1.6 -1.8 -1.8
C 2.7 -2.5 -1.5
P -1.4 -0.2 1.6
C -2.8 0.0 0.4
C -0.9 1.9 2.1
H 0.8 2.0 -0.6
H -1.0 1.7 -0.8
H -0.4 -0.2 -2.2
H 0.8 0.6 1.4
H 2.8 -3.4 -2.1
H 2.7 -2.9 -0.4
H 3.6 -1.9 -1.6
H -2.7 -0.8 -0.3
H -3.7 -0.1 1.0
H -2.8 0.9 -0.1
H -2.0 2.0 2.2
H -0.5 1.8 3.1
H -0.6 2.7 1.5

Product (Å), at -6.2 kcal/mol:
C 0.1 1.3 -0.4
C 0.1 -0.2 -0.8
C -0.2 1.2 1.1
C 1.4 -0.9 -0.7
O 2.3 -0.5 -0.1
O 1.3 -2.0 -1.4
C 2.5 -2.8 -1.3
P -0.9 -0.5 0.8
C -2.6 -0.1 0.2
C -1.0 2.3 1.8
H 1.1 1.8 -0.6
H -0.6 1.9 -0.9
H -0.5 -0.4 -1.7
H 0.8 1.0 1.7
H 2.3 -3.7 -2.0
H 2.7 -3.1 -0.3
H 3.4 -2.2 -1.7
H -3.0 -1.0 -0.3
H -3.2 0.1 1.1
H -2.6 0.8 -0.4
H -1.9 2.4 1.3
H -1.2 2.0 2.8
H -0.4 3.2 1.8

Bond lengths, start to saddle to product (Å; atoms in order): C2-C3 1.51, 2.39, 2.32; P8-C10 1.84, 2.14, 2.95; C2-P8 2.91, 3.26, 1.90; C3-C10 2.77, 1.76, 1.51


CS[C@@H]1C[C@H]1C(C)C → CSC/C=C/C(C)C

Reactant (Å):
C -0.5 -0.7 -1.6
C -0.1 -0.6 -0.1
C -1.3 0.1 -0.6
C 1.2 0.2 0.3
C 2.4 -0.7 -0.0
C 1.3 1.6 -0.4
S -2.9 -0.6 -0.1
C -2.9 -0.2 1.6
H -0.9 -1.6 -1.9
H 0.0 -0.1 -2.3
H -0.2 -1.5 0.4
H -1.3 1.2 -0.7
H 1.1 0.3 1.4
H 2.5 -0.8 -1.1
H 2.3 -1.7 0.4
H 3.3 -0.2 0.3
H 2.3 2.0 -0.0
H 1.3 1.5 -1.4
H 0.5 2.2 -0.1
H -2.0 -0.6 2.1
H -2.9 0.9 1.8
H -3.8 -0.6 2.1

Transition state (Å), 67.0 kcal/mol above it:
C -0.4 -0.4 0.1
C 0.7 -0.4 1.0
C -1.8 -0.1 0.5
C 2.1 -0.3 0.5
C 2.3 -1.0 -0.8
C 2.6 1.1 0.4
S -3.1 -1.0 -0.3
C -4.3 0.3 -0.6
H -0.3 -1.1 -0.8
H -0.7 0.6 -0.3
H 0.5 0.0 2.0
H -2.0 0.5 1.3
H 2.7 -0.8 1.3
H 1.8 -0.6 -1.6
H 2.0 -2.1 -0.7
H 3.4 -1.0 -1.0
H 3.6 1.2 0.1
H 2.0 1.7 -0.4
H 2.4 1.7 1.3
H -4.5 0.9 0.3
H -3.9 1.0 -1.4
H -5.2 -0.1 -0.9

Product (Å), at -5.8 kcal/mol:
C -0.4 -0.0 -0.3
C 0.6 0.1 0.6
C -1.7 0.5 -0.1
C 2.0 -0.4 0.4
C 2.3 -1.1 -0.9
C 3.0 0.8 0.7
S -2.9 -0.9 -0.1
C -4.4 0.0 -0.1
H -0.2 -0.5 -1.3
H -2.1 1.2 -0.9
H 0.4 0.5 1.6
H -1.8 1.0 0.9
H 2.2 -1.1 1.2
H 2.2 -0.4 -1.7
H 1.7 -1.9 -1.1
H 3.4 -1.4 -0.9
H 4.0 0.4 0.7
H 2.8 1.5 -0.1
H 2.8 1.3 1.6
H -4.5 0.6 0.9
H -4.5 0.7 -0.9
H -5.3 -0.7 -0.1

Bond lengths, start to saddle to product (Å; atoms in order): C1-H10 1.08, 1.17, 2.14; C2-C3 1.50, 2.58, 2.49; C3-H10 2.21, 1.61, 1.09